Computed activation energies (gas phase, no zero-point energy; from a machine-learned potential, ±0.8 kcal/mol)

reaction, barrier (kcal/mol)
C#C/C=C(\c1cccs1)C1CC1>>C1=CC(C2CC2)=C2SC=CC2C=1  43.3